Isomers, calculated energies in eV (electronic energies, gas phase; best shapes found; from a machine-learned potential)

| isomer | energy |
|---|---|
| C=C[C@@H](O)N1S[C@@H]1C | 0.00 |
| C=C[C@@H]1S[C@H](C)N1O | 0.84 ± 0.02 |
| C/C=C\SC(C)N=O | 1.02 ± 0.02 |
| C=CC([N-]O)/[S+]=C/C | 3.13 ± 0.09 |

| isomer | energy |
|---|---|
| C=C1C(=S)C[C@@H](O)[C@@H]1C | 0.00 |
| C=C1C(=S)CCOC1C | 0.38 ± 0.03 |
| C/C=C(/C)C(=S)/C=C/O | 0.49 ± 0.03 |
| C/C=C(/C)C(=S)CC=O | 0.49 ± 0.03 |
| C=CC1(C)OCCC1=S | 0.50 ± 0.03 |
| C=C/C(C)=C(/S)CC=O | 0.52 ± 0.03 |
| C=C/C(C)=C(\S)CC=O | 0.55 ± 0.03 |
| CC1=C2C[C@@H](O[C@@H]1C)S2 | 2.79 ± 0.03 |

| isomer | energy |
|---|---|
| CC[C@@H](OC)[C@@]1(C)C=C[SiH2]N1 | 0.00 |
| CC/C(OC)=C(C)\C=C/[SiH2]N | 0.46 ± 0.03 |
| CC/C(OC)=C(/C)CC1N[SiH2]1 | 1.77 ± 0.03 |

| isomer | energy |
|---|---|
| CNC(=O)C(C)CO | 0.00 |
| CN[C@@H](O)[C@@H](C)C=O | 0.89 ± 0.02 |
| C=C(CO)C(O)NC | 1.41 ± 0.02 |
| CN[C@@H](O)[C@]1(C)CO1 | 1.60 ± 0.02 |

| isomer | energy |
|---|---|
| CC1=NCCC(C)C1=O | 0.00 |
| C[C@@H]1CC=N[C@@H](C)C1=O | 0.14 ± 0.03 |
| CC1=NCCC(C)=C1O | 0.34 ± 0.03 |
| CC1=NC(C)CC=C1O | 0.34 ± 0.03 |
| CC1=C(O)C(C)CC=N1 | 0.42 ± 0.03 |
| CC1=NC=C[C@@H](C)[C@H]1O | 0.55 ± 0.03 |
| CC1=N[C@@H]2C[C@]2(C)[C@H]1O | 0.89 ± 0.03 |
| CC1=NC[C@@H]2[C@H](C)[C@]12O | 0.90 ± 0.03 |
| C[C@@H]1C=CN2[C@H](C)[C@@]12O | 1.32 ± 0.03 |
| CCC/C=N\C(C)=C=O | 1.39 ± 0.03 |

| isomer | energy |
|---|---|
| CC1=NC([SiH3])NC=N1 | 0.00 |
| CC(=N/C=N)/N=C/[SiH3] | 0.82 ± 0.02 |
| CC1=NC([SiH3])N1C=N | 0.95 ± 0.02 |

| isomer | energy |
|---|---|
| CC[C@@]1(C)CC(C)=C[C@@H]1SC | 0.00 |
| C=C(CC)C/C(C)=C\CSC | 0.76 ± 0.03 |
| C=C(/C=C(\C)CCSC)CC | 0.79 ± 0.03 |
| CC[C@@]1(C)C[C@]1(C)/C=C\SC | 1.07 ± 0.03 |
| C=C(CC)[C@@H]1[C@@H](C)[C@@H]1CSC | 1.09 ± 0.03 |

| isomer | energy |
|---|---|
| C/N=C(/OC)OCO | 0.00 |
| C/N=C(/CO)OCO | 0.04 ± 0.02 |
| CNC(C=O)OCO | 0.35 ± 0.02 |
| CNC1(OCO)CO1 | 0.79 ± 0.02 |

| isomer | energy |
|---|---|
| O=C(Br)C(O)NBr | 0.00 |
| NOC(Br)(Br)C=O | 1.36 ± 0.02 |
| O[C@@H](Br)[C@@]1(Br)NO1 | 1.61 ± 0.02 |
| OC1NOC1(Br)Br | 1.62 ± 0.02 |

| isomer | energy |
|---|---|
| CC(=O)CC[SiH2]N | 0.00 |
| CC(=O)C(C)[SiH2]N | 0.03 ± 0.02 |
| C/C(O)=C/C[SiH2]N | 0.38 ± 0.02 |
| C=C(O)CC[SiH2]N | 0.61 ± 0.02 |
| C[C@@]1(O)C[C@H]1[SiH2]N | 0.98 ± 0.02 |
| CC(O)C/C=[SiH]/N | 1.59 ± 0.02 |